Calculated barriers (gas phase, no zero-point energy; relative to separate molecules; closed-shell steps only)

C=NS[CH:3]=[O:4].C[C@@H:1]1C2=[CH:2][C@H]21 → C=NS[C@@H:3]([C@@H:2]1C2=[C:1](C)[C@@H]21)[OH:4] (addition): broken C1–H5; formed C2–C3, H5–O4; activation energy 24.2 ± 0.7 kcal/mol

C=NS[CH:3]=[O:4].C[C@@H:1]1C2=[CH:2][C@H]21 → C=NS[C@H:3]([C@@H:2]1C2=[C:1](C)[C@@H]21)[OH:4] (addition): broken C1–H5; formed C2–C3, H5–O4; activation energy 24.2 ± 0.7 kcal/mol

C=NS[CH:3]=[O:4].C[C@@H:1]1C2=[CH:2][C@H]21 → C=NS[CH2:3][O:4][C@@H:2]1C2=[C:1](C)[C@@H]21 (addition): broken C1–H5; formed C2–O4, H5–C3; activation energy 30.6 ± 0.7 kcal/mol

* * *

CC(/C(C)=C1\C(=[CH2:2])C1N)=[CH2:1] → CC1=C(C)[CH2:1][CH2:2]C2=C1C2N (ring closure (ring of 6)): formed C1–C2; activation energy 33.5 ± 0.7 kcal/mol

* * *

CN(F)[O:2][O:1]C.CP(S)C[CH:3]=S → CP(S)C[CH:3]([S-])[O:1]C.C[N+](F)=[O:2] (substitution at oxygen): broken O1–O2; formed O1–C3; activation energy 9.2 ± 2.2 kcal/mol

CP(S)C[CH:5]=[S:6].C[O:1][O:2][N:3](C)[F:4] → CP(S)C[CH:5]([F:4])[S:6][N+:3](C)=[O:2].C[O-:1] (exchange): broken O1–O2, N3–F4; formed N3–S6, F4–C5; activation energy 24.3 ± 2.2 kcal/mol

* * *

C=NC(N=[S:4])=[S:3].COC12C[N:1]1[O:2]2 → C=NC1=N[S:4][O:2]C2(OC)C[N:1]2[S:3]1 (two become one): broken N1–O2; formed N1–S3, O2–S4; activation energy 4.6 ± 2.2 kcal/mol

C1N2OC12O[CH3:1].C=NC(N=[S:3])=[S:2] → C=N/C(=N/[S:3][CH2:1]OC12CN1O2)[SH:2] (addition): broken C1–H4; formed C1–S3, H4–S2; activation energy 23.6 ± 2.2 kcal/mol

* * *

CN[C@H]1[C@](C)(P)C[O:3][C@H:1]1[CH3:2] → CN[C@@H]([C@](C)(P)C[OH:3])[CH:1]=[CH2:2] (rearrangement): broken C1–O3, C2–H4; formed O3–H4; activation energy 68.0 ± 0.7 kcal/mol

CN[C@@H]1[C@H](C)[O:1][CH2:2][C@@:3]1(C)[PH2:4] → CN[C@H]([C@H](C)[O:1][PH2:4])[C:3](C)=[CH2:2] (rearrangement): broken O1–C2, C3–P4; formed O1–P4; activation energy 74.6 ± 0.7 kcal/mol

CN[C@H]1[C@](C)(P)[CH2:3][O:2][C@H:1]1C → CNC(C(C)(P)[CH3:3])[C:1](C)=[O:2] (rearrangement): broken C1–H4, O2–C3; formed C3–H4; activation energy 82.8 ± 2.1 kcal/mol

* * *

CC1=C(/[N:1]=C/[OH:2])CC1 → CC1=C([NH:1]C=[O:2])CC1 ([1,3] hydrogen shift): broken O2–H3; formed N1–H3; activation energy 35.4 ± 0.6 kcal/mol

CC1=C(/N=C/O)[CH2:1][CH2:2]1 → CC(C(/N=C/O)=[CH2:1])=[CH2:2] (ring opening): broken C1–C2; activation energy 38.5 ± 0.6 kcal/mol

O/[CH:2]=N/C1=C([CH3:1])CC1 → O[CH2:2]/N=C1/CCC1=[CH2:1] ([1,5] hydrogen shift): broken C1–H3; formed C2–H3; activation energy 47.6 ± 0.6 kcal/mol

C[C:1]1=C(/N=[CH:2]/O)CC1 → C[C@@:1]12CCC1=N[C@H:2]2O (ring closure (ring of 4)): formed C1–C2; activation energy 53.3 ± 0.6 kcal/mol

CC1=C(/N=[CH:1]/O)C[CH2:2]1 → CC1=[CH:2]C/C1=N\[CH2:1]O ([1,5] hydrogen shift): broken C2–H3; formed C1–H3; activation energy 88.2 ± 0.6 kcal/mol

* * *

CN[C@:1](C)([C@H](N)[SH:3])[F:2] → CN[C@:1]1(C)[C@H](N)[S:3]1.[FH:2] (loss of hydrogen fluoride): broken C1–F2, S3–H4; formed C1–S3, F2–H4; activation energy 23.9 ± 0.6 kcal/mol

CN[C@@](C)(F)[C@H]([NH2:1])[SH:2] → CN[C@@](C)(F)[C@H]([NH3+:1])[S-:2] ([1,3] hydrogen shift): broken S2–H3; formed N1–H3; activation energy 30.5 ± 0.6 kcal/mol

CN[C@@](C)(F)[C@H:1]([NH2:2])[SH:3] → CNC(C)(F)[CH:1]=[NH:2].[SH2:3] (loss of hydrogen sulfide): broken C1–S3, N2–H4; formed S3–H4; activation energy 39.6 ± 0.6 kcal/mol

C[NH:1][C@:2](C)([C@H](N)S)[F:3] → C/[N:1]=[C:2](/C)C(N)S.[FH:3] (loss of hydrogen fluoride): broken N1–H4, C2–F3; formed F3–H4; activation energy 45.1 ± 0.6 kcal/mol

* * *

O[CH:1]1[NH:2]C2=C(CCC2)[CH2:3][O:4]1 → C1CC(=[NH:2])C(=[CH2:3])C1.O[CH:1]=[O:4] (retro-[4+2] cycloaddition): broken C1–N2, C3–O4; activation energy 36.0 ± 0.7 kcal/mol

C1CC2=[C:4](C1)CO[CH:2]([OH:1])[NH:3]2 → C1CC(=[NH:3])[CH:4](CO[CH:2]=[O:1])C1 (rearrangement): broken O1–H5, C2–N3; formed C4–H5; activation energy 39.9 ± 0.7 kcal/mol

C1CC2=C(C1)[NH:3][CH:2]([OH:1])OC2 → C1CC(CO[CH:2]=[O:1])=C([NH2:3])C1 (rearrangement): broken O1–H4, C2–N3; formed N3–H4; activation energy 44.1 ± 0.7 kcal/mol

C1CC2=C(C1)N[CH:2]([OH:1])[O:3]C2 → C1CC(C[OH:3])=C(N[CH:2]=[O:1])C1 (rearrangement): broken O1–H4, C2–O3; formed O3–H4; activation energy 44.1 ± 0.7 kcal/mol

C1CC2=C(C1)[NH:3][CH:2]([OH:1])OC2 → C1CC2=C(C1)[N:3]=[CH:2]OC2.[OH2:1] (loss of water): broken O1–C2, N3–H4; formed O1–H4; activation energy 50.7 ± 0.7 kcal/mol